Isomers, calculated energies in kcal/mol (gas phase, no zero-point energy; best shapes found; from a machine-learned potential, ±0.6 kcal/mol)

CC(O)/C(=N/O)NC=O < CC(O)C1=NOOCN1 < C[C@H]1O[C@@]12NCOON2
0.0, 64.7, 86.1